Calculated barriers (gas phase, no zero-point energy; closed-shell steps only)

**CC1(C)C(=N)O[C@H](F)[C@@H]1Cl**

| product | barrier (kJ/mol) |
|---|---|
| CC(C)(C#N)[C@@H](Cl)[C@H](O)F | 270 ± 3 |
| CC(C)[C@@H](Cl)[C@@H](F)OC#N | 453 ± 3 |


**C[C@H](O)[C@]1(F)C[C@@H]1O**

| product | barrier (kJ/mol) |
|---|---|
| C[C@H](O)[C@@](C)(F)C=O | 299 ± 2 |
| C[C@H](O)C1=C[C@@H]1O.F | 308 ± 2 |
| C/C(O)=C1/CC1O.F | 310 ± 2 |
| C=C[C@]1(F)C[C@@H]1O.O | 312 ± 2 |
| C[C@H](O)[C@H](F)CC=O | 319 ± 2 |
| CC(O)C1(F)C=C1.O | 324 ± 2 |
| CC(O)C1=C(O)C1.F | 325 ± 2 |


**COC([O-])/C=C/Cc1ccccc1**

| product | barrier (kJ/mol) |
|---|---|
| O=C/C=C/Cc1ccccc1.[CH2-]O | 310 ± 2 |


**C1=CC2C=C1ON2**

| product | barrier (kJ/mol) |
|---|---|
| O=C1C=C[C@H]2N[C@@H]12 | 9 ± 9 |


**CN1CNC/C1=C(\N)Cl**

| product | barrier (kJ/mol) |
|---|---|
| CN1CNCC1=C=[NH2+].[Cl-] | 163 ± 3 |
| CN1CNCC1=C=N.Cl | 167 ± 3 |
| C=NC/C(NC)=C(\N)Cl | 269 ± 9 |
| C=NC/C(=N/C)C(N)Cl | 271 ± 3 |


**C=C(C)C(=O)C(C)CN**

| product | barrier (kJ/mol) |
|---|---|
| CC1CNC(C)(C)C1=O | 235 ± 3 |
| C=C1C[C@]1(O)[C@H](C)CN | 277 ± 9 |
| C=C(C)C(=O)CC.C=N | 423 ± 3 |